Calculated reactions, lowest barriers found (gas phase, electronic energies; products apart; closed-shell steps only)

reaction, barrier, reaction energy (kJ/mol)
N#CCCc1ccc(C(F)(F)F)cc1 >> C=C=NC1C=C(C(F)(F)F)C=CC1=C  295 ± 4  257 ± 4
CC(C)C(C#N)Cc1cccs1 >> C=C(C#N)C(C)C.c1ccsc1  323 ± 9  103 ± 4
N#CC([SiH3])Cc1ccc(F)cc1 >> N#C[C@@H]1CC2=CCC(F)=C[C@@H]2[SiH2]1  267 ± 4  41 ± 4
N#CC([SiH3])Cc1ccc(F)cc1 >> C#N.Fc1ccc(/C=C/[SiH3])cc1  365 ± 9  110 ± 4